Calculated barriers (gas phase, electronic energies; closed-shell steps only; from a machine-learned potential)

From O=C=C1N=NCS1

| product | barrier (kJ/mol) |
|---|---|
| C=[S+]C#C[O-].N#N | 103 ± 2 |
| C=N/N=C1\SC1=O | 119 ± 2 |
| O=Cc1nncs1 | 266 ± 3 |
| N#[N+][CH-]SC=C=O | 285 ± 2 |


From CNC(O)C(=O)CC(F)=C=O

| product | barrier (kJ/mol) |
|---|---|
| CN.O=C=C(F)CC(=O)C=O | 159 ± 3 |
| CN[C@H](O)C1=C[C@@H](F)C(=O)O1 | 159 ± 3 |
| CN[C@H]1OC(=O)[C@@H](F)CC1=O | 164 ± 3 |
| C/N=C/C(=O)CC(F)=C=O.O | 256 ± 3 |
| CNC(O)C(=O)C=C=C=O.F | 296 ± 3 |


From CNCC(O)C(=O)CN

| product | barrier (kJ/mol) |
|---|---|
| CNC[C@H]1O[C@@]1(O)CN | 240 ± 3 |
| CNCC(O)/C(O)=C\N | 297 ± 3 |
| CNC.NCC(=O)C=O | 403 ± 3 |


From C[C@H]1CC[C@@H]1CF

| product | barrier (kJ/mol) |
|---|---|
| C=C1CCC1C.F | 274 ± 2 |
| C[C@H]1CCC[C@@H]1F | 323 ± 2 |


From C/C=C1/[C@H](O)[C@@]1(C)CC

| product | barrier (kJ/mol) |
|---|---|
| CC/C(C)=C(\C=O)CC | 165 ± 9 |
| C=C/C(=C\O)C(C)CC | 212 ± 9 |
| C=C.CCC1=C(C)C1O | 274 ± 2 |


From C=CN1CBC(C)=NC1C

| product | barrier (kJ/mol) |
|---|---|
| C/C=[N+]1/C[BH-]=C(C)N=C1C | 183 ± 3 |


From NC1(CCO)CS1

| product | barrier (kJ/mol) |
|---|---|
| N=C(CS)CCO | 109 ± 2 |
| C=CC1(N)CS1.O | 323 ± 2 |


From BC(C)(C)NCC(C)=N

| product | barrier (kJ/mol) |
|---|---|
| C[BH2-]/C(C)=[NH+]/CC(C)=N | 54 ± 3 |